Calculated relative energies of isomers, kcal/mol (electronic energies, gas phase; best shapes found; from a machine-learned potential, ±0.6 kcal/mol)

isomer,energy
CNC1CCO/C1=C/F,0.0
CCOC(/C=N/C)=C/F,9.5
CN[C@H]1[C@H]2CO[C@@]12CF,31.1
CNC1CC=[O+][C-]1CF,42.0

---

isomer,energy
C=C(C)C(S)P(C)Br,0.0
CP1C[C@]1(C)[C@H](S)Br,19.7
CPCC(C)(Br)C=S,21.8
C=PC[C@H](C)[C@H](S)Br,26.1

---

isomer,energy
C/C=C(C)\N=C/Br,0.0
C=C(CC)/N=C\Br,2.5
CC1=N[C@H](Br)[C@H]1C,3.7
C=C/C(C)=N\CBr,4.2
CC1(/N=C\Br)CC1,10.9
C=C[C-](C)/[NH+]=C\Br,35.7

---

isomer,energy
OP(Br)N1CCOC1,0.0
C=CN(CO)P(O)Br,2.4
[O-]P(Br)[NH+]1CCOC1,4.6

---

isomer,energy
CCC(C=O)PO,0.0
CC/C(=C\O)PO,6.5
CC/C(CO)=P\O,6.8

---

isomer,energy
O=C=C1SCCC(=S)C1Br,0.0
O=C=C1SCC[C@]2(Br)S[C@H]12,3.3
O=CC1=CSC(Br)=CCS1,5.0
O=C=C1SCCC1C(=S)Br,5.2